Calculated reactions, lowest barriers found (electronic energies, gas phase; reactants and products apart; machine-learned potential)

reaction, barrier, reaction energy (kcal/mol)
C#[N+][O-].CN(C)/C=C/c1ccncc1>>CN(C)[C@H]1ON=C[C@@H]1c1ccncc1,10 ± 1,-43 ± 1
C#[N+][O-].CN(C)/C=C/c1ccncc1>>C[N+](C)(/C=N\[O-])/C=C/c1ccncc1,19 ± 1,12 ± 1
C#[N+][O-].CN(C)/C=C/c1ccncc1>>CN(C)C/C=C1\C=CN=CC1C#[N+][O-],73 ± 1,14 ± 1
C#[N+][O-].C/C=C/N(C)C>>C[C@H]1C=NO[C@@H]1N(C)C,9 ± 1,-48 ± 1
C#[N+][O-].C/C=C/N(C)C>>C/C=C/[N+](C)(C)/C=N\[O-],15 ± 1,8 ± 1
C#[N+][O-].C/C=C/N(C)C>>C=CC(N(C)C)[N+](=C)[O-],33 ± 1,-16 ± 1
C#[N+][O-].C/C=C/N(C)C>>CN(C)/C=C/C/C=N\O,50 ± 2,-33 ± 1
C#[N+][O-].CN(C)/C=C/CC(=O)O>>CN(C)[C@H]1ON=C[C@@H]1CC(=O)O,10 ± 1,-46 ± 1
C#[N+][O-].CN(C)/C=C/CC(=O)O>>CN(C)/C=C/CC(=O)O/C=N\O,37 ± 1,-24 ± 1
C#[N+][O-].CN(C)/C=C/[N+](=O)[O-]>>CN(C)/C=C/N([O-])OC=[N+]=O,25 ± 1,24 ± 1
C#[N+][O-].CN(C)/C=C/[N+](=O)[O-]>>CN(C)C1C=[N+]([O-])OC=NO1,26 ± 1,-6 ± 1
C#[N+][O-].CN(C)/C=C/[N+](=O)[O-]>>C#N.CN(C)[C@H]1O[C@@H]1[N+](=O)[O-],48 ± 1,-30 ± 1
C#[N+][O-].CN(C)/C=C/C(N)=O>>CN(C)[C@H]1ON=C[C@@H]1C(N)=O,10 ± 1,-41 ± 1
C#[N+][O-].CN(C)/C=C/C(N)=O>>C[N+](C)=CC(/C=N\[O-])C(N)=O,10 ± 1,-3 ± 1
C#[N+][O-].CN(C)/C=C/C(N)=O>>CN(C)/C=C/C(=O)N/C=N\O,19 ± 1,-29 ± 1
C#[N+][O-].CN(C)/C=C/C(N)=O>>C[N+](C)=C/C=C(/N)O/C=N\[O-],19 ± 1,17 ± 1
C#[N+][O-].CN(C)/C=C/C(N)=O>>CN(C)/C=C/C1(N)OC=NO1,20 ± 1,-19 ± 1
C#[N+][O-].CN(C)/C=C/C(N)=O>>C[N+](C)(/C=N\[O-])/C=C/C(N)=O,20 ± 1,14 ± 1
C#[N+][O-].CN(C)/C=C/C(N)=O>>CN(C)C1C=C(N)OC=NO1,22 ± 1,-3 ± 1
CN(C)/C=C\S(C)=O.c1ccoc1>>CN(C)C([CH-][S+](C)O)c1ccco1,51 ± 1,2 ± 1